Substituent effects on [R][SiH2]Cl with vinyl alcohol, calculated (electronic energies, gas phase; reactants and products apart; lowest routes found; from a machine-learned potential, ±0.5 kcal/mol)

R = chloromethyl: C=CO.ClC[SiH2]Cl → C=CO[SiH2]CCl.Cl

barrier, reaction energy (kcal/mol)
- mercapto  18  1
- silyl  20  4
- chloromethyl  20  3
- bromo  22  0
- ethyl  24  3